Addition, calculated reaction energy (gas phase, no zero-point energy; relative to separate molecules; closed-shell steps only; machine-learned potential)

(reaction energy; kcal/mol)
- CS/C=C(/N)Br.N/C(=C/P)CF → CS[C@@H](C(=N)Br)[C@](N)(CF)CP: -23.3 ± 0.8
- CC(O)(F)P.O=NC1(Cl)C=C1 → C[C@@](F)(P)O[C@H]1C[C@@]1(Cl)N=O: -32.1 ± 0.8
- C=Cc1nosc1=O.PC1C=CC1 → C=C=C1C(=O)SON1[C@H]1C[C@H](P)C1: 8.9 ± 0.9
- C1=CN=CC1.C[C@@H]1N[C@@]12CS2 → C1=N[C@@H](C[C@@H]2N[C@@]23CS3)CC1: -22.1 ± 0.8
- C/C=C1\NC1C.O=NC=C1CC1 → C[C@@H]1[NH+]=C1[C@@H](C)C1(/C=N/[O-])CC1: 2.0 ± 2.2
- C=CNC1=NC1.OC1CN=C1S → C=CN[C@@]1(N2C[C@H](O)C2=S)CN1: -38.4 ± 0.9
- CC(C)/C=C/P.S=C/C(Br)=C\Cl → CC(C)=CC(P)SC/C(Br)=C\Cl: -27.5 ± 0.8
- C=C(C)N(C)P.N#CN1SC1N → C=C(C/N=C/N1SC1N)N(C)P: -11.4 ± 0.8
- CC(O)(F)P.O=NC1(Cl)C=C1 → CC(O)(F)P[NH+]([O-])C1(Cl)C=C1: -16.3 ± 0.8
- C=N/N=C/C.CC1(SS)CO1 → C=NN[C@@H](C)C[C@@]1(SS)CO1: -13.1 ± 0.8